Isomers, calculated energies in kJ/mol (gas phase, electronic energies; best shapes found; machine-learned potential, ±2 kJ/mol)

isomer,energy
S=C1C=CC(=S)C1,0
CC(=S)C=C=C=S,152
C=C1SC1C=C=S,167
S=C=CC1CC1=S,214
C=C1SC1C#CS,230
C#CSCC1=CS1,339

---

isomer,energy
C[C@@H]1[C@H](C)PO[C@@H]1Cl,0
C[C@@H]1POC[C@]1(C)Cl,6
C[C@H]1COP[C@@]1(C)Cl,7